Calculated reactions, lowest barriers found (electronic energies, gas phase; reactants and products apart; closed-shell steps only; from a machine-learned potential)

CCN1C=CC1.O/C=N\C1CS1
→ CCN1CC[C@H]1[C@H](O)/N=C1/CS1: barrier 154 ± 4 kJ/mol   energy change -97 ± 4 kJ/mol  (addition)

CC1(Cl)CS1
→ C/C(Cl)=C\S: barrier 208 ± 8 kJ/mol   energy change 2 ± 1 kJ/mol
→ CC(=S)CCl: barrier 209 ± 1 kJ/mol   energy change -4 ± 1 kJ/mol
→ [CH2-]/[S+]=C(\C)Cl: barrier 219 ± 1 kJ/mol   energy change 150 ± 2 kJ/mol  (ring opening)
→ C[C-]1C[S+]1Cl: barrier 220 ± 1 kJ/mol   energy change 161 ± 2 kJ/mol  ([1,2] shift of a group)
→ C=C1CS1.Cl: barrier 227 ± 2 kJ/mol   energy change 107 ± 1 kJ/mol  (loss of hydrogen chloride)
→ C=C(Cl)CS: barrier 245 ± 1 kJ/mol   energy change 13 ± 1 kJ/mol

C[C@](O)(CN)[C@H](N)O
→ CC(O)(C=O)CN.N: barrier 152 ± 2 kJ/mol   energy change 50 ± 2 kJ/mol  (loss of ammonia)
→ CC(O)(C=N)CN.O: barrier 261 ± 2 kJ/mol   energy change 62 ± 2 kJ/mol  (loss of water)

CP(C)C[C@H](O)[C@@H](O)c1ccncc1
→ CP(C)CC=O.O/C=C1/C=CN=CC1: barrier 260 ± 4 kJ/mol   energy change 183 ± 4 kJ/mol

O=C1SCC1CF
→ C=CCF.O=C=S: barrier 215 ± 2 kJ/mol   energy change 11 ± 2 kJ/mol  (retro-[2+2] cycloaddition)
→ O=C=C(CF)CS: barrier 272 ± 2 kJ/mol   energy change 76 ± 2 kJ/mol
→ C=CCSC(=O)F: barrier 274 ± 2 kJ/mol   energy change -6 ± 2 kJ/mol
→ OC1=C(CF)CS1: barrier 351 ± 2 kJ/mol   energy change 96 ± 2 kJ/mol  ([1,3] hydrogen shift)

CC1(C(=O)C(=O)O)CC1
→ CC1(C2(O)OC2=O)CC1: barrier 132 ± 2 kJ/mol   energy change 123 ± 2 kJ/mol
→ CC1(C(=O)O)CC1.[C-]#[O+]: barrier 241 ± 2 kJ/mol   energy change -5 ± 2 kJ/mol  (loss of carbon monoxide)
→ C=C(CC)C(=O)C(=O)O: barrier 306 ± 8 kJ/mol   energy change -13 ± 2 kJ/mol

C#CO/C(Cl)=C(/F)Cl
→ O=C=C/C(Cl)=C(/F)Cl: barrier 243 ± 9 kJ/mol   energy change -213 ± 2 kJ/mol  ([1,3] shift of a group)
→ C#CC(F)(Cl)C(=O)Cl: barrier 310 ± 3 kJ/mol   energy change -156 ± 2 kJ/mol  ([1,3] shift of a group)

C=NC(C)(O)C(C)=N
→ C#N.C/C(N)=C(\C)O: barrier 199 ± 2 kJ/mol   energy change 45 ± 2 kJ/mol  (loss of hydrogen cyanide)
→ C#N.C/C(N)=C(/C)O: barrier 208 ± 2 kJ/mol   energy change 64 ± 2 kJ/mol  (loss of hydrogen cyanide)
→ C=C1NCNC1(C)O: barrier 213 ± 2 kJ/mol   energy change -5 ± 2 kJ/mol
→ CC1(C)NCN=C1O: barrier 225 ± 2 kJ/mol   energy change -64 ± 2 kJ/mol
→ C=N.CC(=N)C(C)=O: barrier 359 ± 9 kJ/mol   energy change 66 ± 2 kJ/mol

C/C(O)=N/CN.CSSNC=S
→ CSSN[C@H](S)[C@](C)(O)/N=C/N: barrier 159 ± 4 kJ/mol   energy change -56 ± 4 kJ/mol  (addition)
→ CSSN[C@H](S)[C@@](C)(O)/N=C/N: barrier 194 ± 4 kJ/mol   energy change -50 ± 4 kJ/mol  (addition)

BOC1=C(N)CC1
→ BOC(=C)C(=C)N: barrier 149 ± 2 kJ/mol   energy change -28 ± 2 kJ/mol  (ring opening)
→ B=O.NC1=CCC1: barrier 317 ± 2 kJ/mol   energy change -18 ± 2 kJ/mol
→ BOC(=C=N)CC: barrier 403 ± 2 kJ/mol   energy change 33 ± 2 kJ/mol

C=CC[C@H](O)[C@@H](O)C(C)C
→ CC(C)[C@H](O)[C@@H]1C[C@H](C)O1: barrier 284 ± 2 kJ/mol   energy change 21 ± 2 kJ/mol
→ C=CCC(O)C=C(C)C.O: barrier 302 ± 2 kJ/mol   energy change 59 ± 2 kJ/mol  (loss of water)
→ C=CC/C(O)=C\C(C)C.O: barrier 321 ± 2 kJ/mol   energy change 52 ± 2 kJ/mol  (loss of water)
→ C=CCC(O)C=O.CCC: barrier 372 ± 2 kJ/mol   energy change 69 ± 2 kJ/mol
→ C=CC.CC(C)C(O)C=O: barrier 393 ± 2 kJ/mol   energy change 60 ± 2 kJ/mol  (loss of propene)
→ C=CCCO.CC(C)C=O: barrier 413 ± 2 kJ/mol   energy change 74 ± 2 kJ/mol
→ C=CCC=O.CC(C)CO: barrier 425 ± 2 kJ/mol   energy change 83 ± 2 kJ/mol

C/N=C(/NC)C(C)=O
→ C=N/C(NC)=C(/C)O: barrier 183 ± 2 kJ/mol   energy change 48 ± 2 kJ/mol  ([1,5] hydrogen shift)
→ C/N=C1\N(C)C1(C)O: barrier 222 ± 2 kJ/mol   energy change 137 ± 2 kJ/mol
→ C=N/C(=N\C)C(C)O: barrier 228 ± 2 kJ/mol   energy change 45 ± 2 kJ/mol
→ C=C(O)/C(=N\C)NC: barrier 286 ± 2 kJ/mol   energy change 39 ± 2 kJ/mol  ([1,3] hydrogen shift)